Calculated relative energies of isomers, kJ/mol (electronic energies, gas phase; best shapes found)

CCO[C@H]1[C@H](Cl)C=N[C@H]1C < C/C=C(/OCC)C(Cl)C=N < CCO[C@]1(CC)N=C[C@H]1Cl
0, 54 ± 3, 78 ± 3

CC(C)=NC(S)Cl < C=C(C)NC(S)Cl < CC(C)=[NH+]C([S-])Cl < C=C(C)[NH2+]C([S-])Cl
0, 3 ± 2, 61 ± 2, 108 ± 2

C[C@H]1CS[C@@]2(C)OCS[C@H]12 < C=C[C@H]1SCO[C@]1(C)SC < C/C=C\C(C)(OC=S)SC < CS[C@@]1(C)O[C@H]2S[C@@H]1[C@@H]2C < C=CC(SCO)C(=C)SC < C=CC(SCOC)C(C)=S < C=C(OCS/C=C/C)SC
0, 45 ± 3, 77 ± 3, 79 ± 3, 103 ± 3, 115 ± 3, 120 ± 3

CC/C(Cl)=N/CSC(C)=O < C=NC(Cl)(CC)SC(C)=O < C=C1OC(Cl)(CC)NCS1 < C=NC(Cl)(CC)OC(C)=S
0, 42 ± 3, 69 ± 3, 86 ± 3

C=CC(=O)NNC(N)=O < CC1OC(N)=NNC1=O < C=CC(=O)N/N=C(/N)O < CC1OC(=N)NNC1=O < CC1OC(N)=NN=C1O < CC(O)C(=O)NN=C=N < CC1=C([O-])[NH+]=NC(N)O1
0, 5 ± 3, 29 ± 3, 55 ± 3, 57 ± 3, 112 ± 3, 202 ± 9

C/C(F)=C/N < C=C(F)CN < CC1(F)CN1 < N[C@H]1C[C@H]1F
0, 21 ± 1, 51 ± 1, 75 ± 1

C=C/C(CC#N)=C(\C)[O-] < [CH2-]/C(=C\CC#N)C(C)=O < C/C([O-])=C1\CC1CC#N
0, 107 ± 3, 125 ± 3

C/C(=C(\[O-])C=[NH2+])C(C)(C)O < CC(C)(O)[C@]1(C)C(=O)[C@H]1N < CC1(C)O[C@]2(O)[C@@H](N)[C@]12C < CC(C)(O)C(C)([C]N)C=O
0, 20 ± 3, 36 ± 3, 67 ± 3

CC/C(=C\C/C=C/Cl)NP < CC/C(=N/P)[C@H]1CC[C@H]1Cl < C/C=C(\NP)[C@H]1C[C@H]1CCl
0, 11 ± 3, 19 ± 3

C=C/C=N\C#CCl < ClC1=C=NC=CC1 < C=C=CN=C=CCl
0, 3 ± 2, 22 ± 2